Computed reactant, transition state and product (gas phase, electronic energies; ±0.7 kcal/mol)

CS[C@H]1[C@@H](O)[C@H](CO)[C@H]1Br → C=C1[C@@H](Br)[C@@H](SC)[C@H]1O.O (loss of water)

Reactant (Å):
C 1.181 -3.040 -0.775
S 0.605 -2.060 0.629
C 0.952 -0.433 -0.053
C -0.230 0.133 -0.904
O -1.080 -0.751 -1.568
C -0.756 0.859 0.354
C -1.359 2.234 0.226
O -1.800 2.752 1.468
C 0.661 0.723 0.922
Br 0.859 0.465 2.828
H 1.002 -4.081 -0.525
H 0.639 -2.783 -1.681
H 2.249 -2.888 -0.921
H 1.943 -0.443 -0.504
H 0.140 0.839 -1.648
H -1.302 -1.443 -0.931
H -1.433 0.192 0.890
H -0.635 2.910 -0.245
H -2.238 2.191 -0.415
H -1.084 2.674 2.104
H 1.281 1.585 0.682

Transition state (Å), 68.9 kcal/mol above it:
C 1.091 -3.069 -0.930
S 0.831 -2.118 0.583
C 1.024 -0.497 -0.154
C -0.237 0.054 -0.918
O -1.293 -0.834 -1.180
C -0.398 1.064 0.201
C -0.999 2.369 0.183
O -2.240 2.040 1.270
C 0.916 0.707 0.811
Br 0.900 0.352 2.765
H 1.044 -4.121 -0.661
H 0.321 -2.841 -1.661
H 2.077 -2.852 -1.341
H 1.944 -0.490 -0.738
H 0.035 0.469 -1.889
H -1.451 -1.317 -0.359
H -1.650 1.055 1.127
H -0.482 3.199 0.656
H -1.572 2.654 -0.690
H -2.005 2.402 2.137
H 1.741 1.409 0.722

Product (Å), at 9.9 kcal/mol:
C 0.822 -2.924 -0.872
S 0.536 -1.682 0.407
C 1.223 -0.275 -0.470
C 0.185 0.406 -1.439
O -0.876 -0.340 -1.943
C -0.093 1.408 -0.335
C -1.169 2.097 0.016
O -2.391 1.028 2.839
C 1.192 1.037 0.355
Br 1.192 0.960 2.289
H 0.427 -3.862 -0.491
H 0.309 -2.659 -1.792
H 1.889 -3.033 -1.052
H 2.192 -0.545 -0.888
H 0.696 0.851 -2.293
H -1.305 -0.754 -1.184
H -1.487 0.788 2.620
H -1.222 2.627 0.956
H -2.040 2.109 -0.626
H -2.510 0.714 3.736
H 2.026 1.685 0.102

Changing bonds at start, saddle and product (Å; atoms numbered as listed): C6-H17 1.09, 1.56, 3.32; C7-O8 1.42, 1.68, 3.26; O8-H17 2.65, 1.16, 0.96